[R]COC(C)=O with hydroxyborane (addition): computed barriers against R (electronic energies, gas phase; relative to separate molecules; lowest routes found; machine-learned potential, ±0.6 kcal/mol)

R = hydroxy: BO.CC(=O)OCO → CC(OBO)OCO

barrier, kcal/mol
BO.COC(C)=O → COC(C)OBO: 13.9
BO.COCOC(C)=O → COCOC(C)OBO: 14.1
BO.CC(=O)OCO → CC(OBO)OCO: 14.1
BO.COC(=O)COC(C)=O → COC(=O)COC(C)OBO: 14.8
BO.CC(=O)OCC(F)F → CC(OBO)OCC(F)F: 16.0
BO.CC(=O)OCCN → CC(OBO)OCCN: 16.7